Calculated reaction energies (electronic energies, gas phase; reactants and products apart; closed-shell steps only; from a machine-learned potential, ±0.7 kcal/mol)

ClC[CH:3]1[C@@H]2C[C@H]21.NC(C(F)=[O:2])=[CH2:1] → N/C(=C(\F)[OH:2])[CH2:1][C:3]1(CCl)[C@@H]2C[C@H]21 (addition): broken C3-H4; formed C1-C3, O2-H4; ΔE 4 kcal/mol

ClC[CH:3]1[C@@H]2C[C@H]21.O=C(F)C(=[CH2:1])[NH2:2] → [O-]/C(F)=C(\[CH2:1][C:3]1(CCl)[C@@H]2C[C@H]21)[NH3+:2] (addition): broken C3-H4; formed C1-C3, N2-H4; ΔE 11 kcal/mol

ClCC1[C@H]2[C@H]1[CH2:3]2.NC(C(F)=[O:2])=[CH2:1] → N/C(=C(\F)[OH:2])[CH2:1][C@@H:3]1[C@H]2[C@H](CCl)[C@@H]21 (addition): broken C3-H4; formed C1-C3, O2-H4; ΔE 9 kcal/mol

ClCC1[C@H]2[C@H]1[CH2:3]2.O=C(F)C(=[CH2:1])[NH2:2] → [O-]/C(F)=C(\[CH2:1][C@@H:3]1[C@H]2[C@@H](CCl)[C@@H]21)[NH3+:2] (addition): broken C3-H4; formed C1-C3, N2-H4; ΔE 15 kcal/mol


CCO/[CH:3]=N/[CH3:4].C[C:2](C=O)=[CH2:1] → CCO[C@H:3](N=[CH2:4])[CH2:1][C@@H:2](C)C=O (addition): broken C4-H5; formed C1-C3, C2-H5; ΔE -10 kcal/mol

C=C(C)[CH:1]=[O:2].CCO/[CH:3]=N/[CH3:4] → C=C(C)[CH2:1][O:2][CH:3](N=[CH2:4])OCC (addition): broken C4-H5; formed C1-H5, O2-C3; ΔE 5 kcal/mol

CC(C=[O:2])=[CH2:1].CCO/[CH:3]=[N:4]/C → CCO[CH:3]1[CH2:1]C(C)=C[O:2][N:4]1C ([4+2] cycloaddition): formed C1-C3, O2-N4; ΔE 20 kcal/mol

CC(C=[O:2])=[CH2:1].CCO/[CH:3]=N/C → CCO/[C:3](=N/C)[CH2:1]/C(C)=C\[OH:2] (addition): broken C3-H4; formed C1-C3, O2-H4; ΔE -17 kcal/mol

CC(C=[O:2])=[CH2:1].CCO/[CH:3]=N/C → CCO/[C:3](=N/C)[O:2]C=C(C)[CH3:1] (addition): broken C3-H4; formed C1-H4, O2-C3; ΔE -13 kcal/mol

C/N=C/OC[CH3:3].CC(C=[O:2])=[CH2:1] → C/N=C/OC[CH2:3][CH2:1]/C(C)=C\[OH:2] (addition): broken C3-H4; formed C1-C3, O2-H4; ΔE -10 kcal/mol


C[O:1][C@H:2]1[C@H:3]2C(=O)[C@:4]12C → C[O:1][C:4]1(C)C(=O)[CH:3]=[CH:2]1 (rearrangement): broken O1-C2, C3-C4; formed O1-C4; ΔE -18 kcal/mol

C[O:1][C@H:2]1[C@H:3]2C(=O)[C@:4]12C → C[O:1][CH:3]1C(=O)[C:4](C)=[CH:2]1 (rearrangement): broken O1-C2, C3-C4; formed O1-C3; ΔE -21 kcal/mol

CO[C@H:1]1[C@H:2]2[C:3](=O)[C@:4]12C → CO/[CH:1]=[CH:2]\[C:4](C)=[C:3]=O (rearrangement): broken C1-C4, C2-C3; ΔE -21 kcal/mol

C[C@@]12[C@@H](O[CH3:1])[C@H:2]1[C:3]2=O → C[C@@]12[C@@H](O[CH2:1][C:3]1=O)[CH2:2]2 (rearrangement): broken C1-H4, C2-C3; formed C1-C3, C2-H4; ΔE -34 kcal/mol

CO[C@@H]1[C@@]2(C)C(=[O:2])[C@H:1]12 → CO[C@@H]1[C@@]2(C)C([OH:2])=[C:1]12 ([1,3] hydrogen shift): broken C1-H3; formed O2-H3; ΔE 38 kcal/mol


C/C(C#N)=N\[O:1][CH2:2][OH:3] → C/C(C#N)=N\[OH:1].[CH2:2]=[O:3] (loss of formaldehyde): broken O1-C2, O3-H4; formed O1-H4; ΔE 18 kcal/mol

C/[C:1](C#N)=N\[O:2][CH2:3][OH:4] → C[CH:1](C#N)N=[O:2].[CH2:3]=[O:4] (loss of formaldehyde): broken O2-C3, O4-H5; formed C1-H5; ΔE 37 kcal/mol


CO/C=C/C(/[C:2](S)=[CH:1]/C)[SH:3] → CO/C=C/[C@H]1[C@@:2](S)([CH2:1]C)[S:3]1 (rearrangement): broken S3-H4; formed C1-H4, C2-S3; ΔE -4 kcal/mol

CO/C=C/C(S)/C(=[CH:1]/C)[SH:2] → CO/C=C/C(S)C([CH2:1]C)=[S:2] (rearrangement): broken S2-H3; formed C1-H3; ΔE -1 kcal/mol

C/C=[C:1](\[SH:2])[CH:3](S)/C=[CH:4]/OC → CC=[C:1]=[S:2].CO[CH2:4]/C=[CH:3]/S (fragmentation): broken C1-C3, S2-H5; formed C4-H5; ΔE 29 kcal/mol

C/C=C(\S)C([SH:1])/[CH:2]=[CH:3]/OC → C/C=C(\S)[C@H]1[S:1][C@@H:2]1[CH2:3]OC (rearrangement): broken S1-H4; formed S1-C2, C3-H4; ΔE -2 kcal/mol

CO/[CH:4]=[CH:3]/C(S)/[C:2](S)=C/[CH3:1] → CO[CH2:4][C@H:3]1[C@H](S)[C@:2]1(S)C=[CH2:1] (rearrangement): broken C1-H5; formed C2-C3, C4-H5; ΔE 12 kcal/mol


C=CS[C:1](OCC)([CH2:2]C)[S:3]C → C=CS/[C:1](OCC)=[CH:2]/C.C[SH:3] (loss of methanethiol): broken C1-S3, C2-H4; formed S3-H4; ΔE 21 kcal/mol

C=CSC(CC)(SC)[O:1][CH2:2][CH3:3] → C=CSC(CC)(SC)[OH:1].[CH2:2]=[CH2:3] (loss of ethylene): broken O1-C2, C3-H4; formed O1-H4; ΔE 17 kcal/mol

C=C[S:1][C:2](CC)(OCC)[S:3][CH3:4] → C=C[S:1][CH3:4].CCO[C:2](CC)=[S:3] (fragmentation): broken S1-C2, S3-C4; formed S1-C4; ΔE 3 kcal/mol

CCOC(CC)(S[CH:2]=[CH2:1])S[CH3:3] → CCO[C@@]1(CC)S[C@H:2]([CH3:1])[CH2:3]S1 (rearrangement): broken C3-H4; formed C1-H4, C2-C3; ΔE -25 kcal/mol

CCOC(C[CH3:3])(SC)S[CH:2]=[CH2:1] → CCO[C@@]1(SC)C[CH2:3][C@H:2]([CH3:1])S1 (rearrangement): broken C3-H4; formed C1-H4, C2-C3; ΔE -24 kcal/mol


C[C@H:1]1[C:2](=O)[C@:3]1(F)Cl → C/[CH:1]=[C:3](\F)Cl.[O+]#[C-:2] (retro-[2+1] cycloaddition): broken C1-C2, C2-C3; ΔE -27 kcal/mol


NC(CC[OH:3])[C:2](O)=[CH2:1] → N[C@H]1CC[O:3][C@:2]1(O)[CH3:1] (rearrangement): broken O3-H4; formed C1-H4, C2-O3; ΔE -15 kcal/mol

NC(CCO)C(=[CH2:1])[OH:2] → NC(CCO)C([CH3:1])=[O:2] ([1,3] hydrogen shift): broken O2-H3; formed C1-H3; ΔE -12 kcal/mol

OCCC([C:2](O)=[CH2:1])[NH2:3] → OCC[C@H]1[C@@:2](O)([CH3:1])[NH:3]1 (rearrangement): broken N3-H4; formed C1-H4, C2-N3; ΔE 13 kcal/mol

OCCC([C:2](O)=[CH2:1])[NH2:3] → OCC[C@H]1[C@:2](O)([CH3:1])[NH:3]1 (rearrangement): broken N3-H4; formed C1-H4, C2-N3; ΔE 12 kcal/mol

C=[C:1]([OH:2])[CH:3](N)CCO → C=[C:1]=[O:2].N[CH2:3]CCO (loss of ketene): broken C1-C3, O2-H4; formed C3-H4; ΔE 18 kcal/mol